Lowest calculated barriers found (gas phase, no zero-point energy; reactants and products apart; closed-shell steps only; ±0.5 kcal/mol)

C/C(CO)=N/N.COC1=NC1F
* CO[C@H]1[C@@H](F)N1[C@](C)(CO)N=N, Ea = 39.0 kcal/mol; reaction energy -11.3 kcal/mol
* CO[C@]1(OC/C(C)=N\N)N[C@H]1F, Ea = 41.4 kcal/mol; reaction energy -20.8 kcal/mol
* CO/C(=N/CF)N/N=C(/C)CO, Ea = 71.0 kcal/mol; reaction energy -44.1 kcal/mol

---

C=C(N)CC(C)=S
* C=C(S)CC(C)=N, Ea = 45.2 kcal/mol; reaction energy +0.3 kcal/mol
* C=C(C)S.C=C=N, Ea = 56.0 kcal/mol; reaction energy +34.1 kcal/mol
* C=C(N)/C=C(\C)S, Ea = 58.6 kcal/mol; reaction energy +3.5 kcal/mol
* C=C(N)CC(=C)S, Ea = 61.5 kcal/mol; reaction energy +4.5 kcal/mol
* CC(=N)CC(C)=S, Ea = 64.9 kcal/mol; reaction energy -3.1 kcal/mol

---

C[C@H]1PCC[C@@H]1O
* CC1=CCCP1.O, Ea = 66.7 kcal/mol; reaction energy +9.9 kcal/mol
* CC1C=CCP1.O, Ea = 68.6 kcal/mol; reaction energy +11.2 kcal/mol
* C[C@@H]1[C@@H]2CCP21.O, Ea = 71.0 kcal/mol; reaction energy +24.3 kcal/mol
* CCPCCC=O, Ea = 84.9 kcal/mol; reaction energy +9.7 kcal/mol
* CCPC(C)C=O, Ea = 88.8 kcal/mol; reaction energy +8.6 kcal/mol
* C[C@@H]1C[C@@H](O)CP1, Ea = 99.2 kcal/mol; reaction energy -0.2 kcal/mol